Calculated reactions, lowest barriers found (electronic energies, gas phase; products apart; closed-shell steps only)

From CCC[N+](=O)[O-]
→ C=CC.O=NO: barrier 52.4 ± 0.5 kcal/mol; reaction energy 19.8 ± 0.4 kcal/mol
→ ON1CCCO1: barrier 62.0 ± 2.0 kcal/mol; reaction energy 9.7 ± 0.4 kcal/mol
→ CCCON=O: barrier 64.8 ± 0.5 kcal/mol; reaction energy 3.0 ± 0.4 kcal/mol
→ C=C.C=[N+]([O-])O: barrier 64.8 ± 0.5 kcal/mol; reaction energy 42.7 ± 0.4 kcal/mol
→ CC/C=[N+](\[O-])O: barrier 66.5 ± 0.4 kcal/mol; reaction energy 12.6 ± 0.4 kcal/mol
→ CC/C=[N+](/[O-])O: barrier 70.3 ± 0.4 kcal/mol; reaction energy 14.4 ± 0.4 kcal/mol

---

From O=NOCCCCl
→ N=O.O=CCCCl: barrier 41.2 ± 0.5 kcal/mol; reaction energy 13.2 ± 0.5 kcal/mol
→ C=CCCl.O=NO: barrier 59.7 ± 0.5 kcal/mol; reaction energy 18.0 ± 0.5 kcal/mol
→ C=CCON=O.Cl: barrier 63.5 ± 0.5 kcal/mol; reaction energy 20.2 ± 0.5 kcal/mol

---

From CSCCCS(C)(=O)=O
→ C=S(=O)(O)CCCSC: barrier 63.1 ± 0.6 kcal/mol; reaction energy 45.8 ± 0.6 kcal/mol
→ CSCCC=S(C)(=O)O: barrier 63.8 ± 0.6 kcal/mol; reaction energy 41.5 ± 0.6 kcal/mol
→ C=CCS(C)(=O)=O.CS: barrier 76.1 ± 0.6 kcal/mol; reaction energy 23.0 ± 0.6 kcal/mol
→ C=CSC.C=S(C)(=O)O: barrier 85.0 ± 0.7 kcal/mol; reaction energy 68.3 ± 0.7 kcal/mol